Partners for COC(=O)OCS(C)(=O)=O: lowest computed barriers found (gas phase, no zero-point energy; relative to separate molecules; closed-shell steps only; ±0.8 kcal/mol)

| partner | products | barrier (kcal/mol) | reaction energy (kcal/mol) |
|---|---|---|---|
| methylamine | CNC(O)(OC)OCS(C)(=O)=O | 35.4 | 1.8 |
| hydrogen chloride | COC(O)(Cl)OCS(C)(=O)=O | 21.2 | 8.1 |
| water | COC(O)(O)OCS(C)(=O)=O | 46.0 | 2.8 |
| trimethylamine | COC(O)(CN(C)C)OCS(C)(=O)=O | 79.5 | 2.4 |
| isoprene | C=CC(C)(C)OS(C)(=O)=COC(=O)OC | 59.2 | 40.2 |
| hydroxylamine | COC(O)(NO)OCS(C)(=O)=O | 37.6 | -0.2 |
| ethanol | CCOC(O)(OC)OCS(C)(=O)=O | 44.2 | 1.8 |